Lowest calculated barriers found (gas phase, no zero-point energy; relative to separate molecules; products apart, ions in contact; closed-shell steps only)

**C=[N+]=[N-].FC(F)(F)OC1CS1**

| product | barrier (kcal/mol) | reaction energy (kcal/mol) | kind |
|---|---|---|---|
| C=COC(F)(F)F.C=NN=S | 39.1 ± 0.8 | +23.7 ± 0.8 |  |
| C=NN1CC(OC(F)(F)F)S1 | 46.4 ± 0.8 | -6.2 ± 0.8 |  |
| C=[N+]=NC(C[S-])OC(F)(F)F | 49.2 ± 2.2 | +24.5 ± 2.1 |  |

**Cl.Nc1ccc(C2CS2)cc1**

| product | barrier (kcal/mol) | reaction energy (kcal/mol) | kind |
|---|---|---|---|
| N[C@]1(Cl)C=CC([C@H]2CS2)=CC1 | 30.7 ± 0.8 | +14.9 ± 0.8 | addition |
| NC1=C[C@H](Cl)[C@@H]([C@H]2CS2)C=C1 | 38.8 ± 0.8 | +14.5 ± 0.8 | addition |
| NC1=CC[C@](Cl)([C@@H]2CS2)C=C1 | 45.0 ± 0.8 | +15.9 ± 0.8 | addition |
| NC1=CC=C([C@H]2CS2)C[C@@H]1Cl | 45.6 ± 0.8 | +12.2 ± 0.8 | addition |
| N[C@@H]1C=C[C@](Cl)([C@H]2CS2)C=C1 | 48.3 ± 0.8 | +22.3 ± 0.8 | addition |
| NC1=CC[C@](Cl)([C@H]2CS2)C=C1 | 49.1 ± 0.9 | +15.7 ± 0.8 | addition |
| N[C@H]1C=CC([C@@H]2CS2)=C[C@@H]1Cl | 58.0 ± 0.8 | +19.7 ± 0.8 | addition |

**ClC1CS1.NN**

| product | barrier (kcal/mol) | reaction energy (kcal/mol) | kind |
|---|---|---|---|
| NNCC(S)Cl | 39.5 ± 0.4 | -19.7 ± 0.4 |  |
| NNC(Cl)CS | 41.7 ± 0.4 | -27.9 ± 0.4 |  |

**C=CC1CS1.O=[O+][O-]**

| product | barrier (kcal/mol) | reaction energy (kcal/mol) | kind |
|---|---|---|---|
| C1OOO[C@H]1[C@H]1CS1 | 4.2 ± 1.3 | -55.2 ± 1.6 | [3+2] cycloaddition |
| C=CC1=[S+]C1.[O-]OO | 20.8 ± 2.5 | +8.1 ± 2.5 | hydrogen transfer between molecules |

**C[C@H]1CC[C@]1(C)CP**

| product | barrier (kcal/mol) | reaction energy (kcal/mol) | kind |
|---|---|---|---|
| C/C=C(\C)CP.C=C | 65.7 ± 2.1 | +22.3 ± 0.6 | retro-[2+2] cycloaddition |
| C=C(C)CP.C=CC | 80.0 ± 2.1 | +20.4 ± 0.6 | retro-[2+2] cycloaddition |
| CCCC/C(C)=C\P | 90.0 ± 0.6 | -4.1 ± 0.6 |  |
| C=CCCC(C)CP | 94.2 ± 0.6 | +0.4 ± 0.6 |  |

**C=CO/C(CC)=N/N**

| product | barrier (kcal/mol) | reaction energy (kcal/mol) | kind |
|---|---|---|---|
| C=CN(N)C(=O)CC | 44.4 ± 0.6 | -20.6 ± 0.6 | [1,3] shift of a group |

**C=CC(C)(O)B(C)OC**

| product | barrier (kcal/mol) | reaction energy (kcal/mol) | kind |
|---|---|---|---|
| C=CC(=C)B(C)OC.O | 46.7 ± 0.6 | +9.8 ± 0.6 | loss of water |
| COB(C)[C@]1(C)O[C@H]1C | 70.8 ± 0.7 | +6.2 ± 0.6 |  |
| C=C=C(C)B(C)OC.O | 72.3 ± 0.6 | +16.6 ± 0.6 | loss of water |
| CB=O.CC/C=C(\C)O | 78.4 ± 0.6 | -10.7 ± 0.6 |  |
| C=C.COB(C)C(C)=O | 89.4 ± 0.6 | +15.9 ± 0.6 | loss of ethylene |

**CNC.FC(F)C1CS1**

| product | barrier (kcal/mol) | reaction energy (kcal/mol) | kind |
|---|---|---|---|
| CN(C)CC(S)C(F)F | 39.8 ± 0.6 | -18.4 ± 0.6 |  |
| C=C([S-])C(F)F.C[NH2+]C | 56.5 ± 2.1 | -0.6 ± 0.6 |  |